Computed reactions, easiest found (gas phase, no zero-point energy; products apart; machine-learned potential, ±0.6 kcal/mol)

reaction, reaction energy, barrier (kcal/mol)
C[Si](C)(C)C(CO)CO>>C=CCO.C[Si](C)(C)O,-11.7,46.5
C[Si](C)(C)C(CO)CO>>C=C(CO)[Si](C)(C)C.O,+11.1,66.0
C[Si](C)(C)C(CO)CO>>C[Si](C)(C)CC(O)CO,-3.3,86.6
C[Si](C)(C)C(CO)CO>>C=O.C[Si](C)(C)CCO,+19.6,89.2
C[Si](C)(C)C(CO)CO>>C[Si](C)(C)C(C=O)CO.[H][H],+20.7,92.2
C[Si](C)(C)C(CO)CO>>C=[Si](C)C.OCCCO,+51.5,96.9